Substituent effects on [R]NC(=S)N[Si](C)(C)C ([1,3] hydrogen shift), computed (gas phase, no zero-point energy; closed-shell steps only; lowest routes found; ±3 kJ/mol)

R = acetamido: CC(=O)NNC(=S)N[Si](C)(C)C → CC(=O)N/N=C(\[S-])[NH2+][Si](C)(C)C

barrier relative to R = H, reaction energy (kJ/mol)
R = acetamido, -18, 90
R = isopropyl, -10, 118
R = H, 0, 122
R = difluoromethyl, 3, 103
R = methylsulfonyl, 7, 94
(R = H: 211 kJ/mol)